Calculated reactions, lowest barriers found (electronic energies, gas phase; relative to separate molecules; products apart, ions in contact; closed-shell steps only)

From NC1OCCN1O
1. N[C]N(O)CCO; activation energy 42.9 ± 0.5 kcal/mol, ΔE = +22.8 ± 0.5 kcal/mol
2. N=CN(O)CCO; activation energy 44.9 ± 0.5 kcal/mol, ΔE = +2.7 ± 0.5 kcal/mol
3. NC1N=CCO1.O; activation energy 60.2 ± 0.5 kcal/mol, ΔE = -25.8 ± 0.5 kcal/mol
4. N=COCCNO; activation energy 75.2 ± 0.5 kcal/mol, ΔE = +7.1 ± 0.5 kcal/mol
5. NN1CCOC1O; activation energy 81.0 ± 0.5 kcal/mol, ΔE = -11.9 ± 0.5 kcal/mol
6. CCOC(N)N=O; activation energy 105.7 ± 0.5 kcal/mol, ΔE = +19.0 ± 0.5 kcal/mol
From CC1=C(C=N)C1.CN1OC1(N)Cl
1. C=C(C=N)/C(C)=[N+](/C)C(N)=O.[Cl-]; activation energy 32.1 ± 2.2 kcal/mol, ΔE = -107.5 ± 0.8 kcal/mol
2. CN[C@](N)(Cl)O[C@@]1(C)C=C1C=N; activation energy 34.3 ± 2.2 kcal/mol, ΔE = -54.9 ± 0.8 kcal/mol
From C/C=C(OS)\C(F)=C(\Br)NC
1. CC/C(OS)=C(F)\C(Br)=N\C; activation energy 27.3 ± 0.8 kcal/mol, ΔE = -7.6 ± 0.8 kcal/mol
2. CC(C)/C(OS)=C(\F)C(=N)Br; activation energy 70.2 ± 2.2 kcal/mol, ΔE = -12.4 ± 0.8 kcal/mol
From CC(C)C(C)OCCO
1. C=CC(C)C.OCCO; activation energy 69.6 ± 0.4 kcal/mol, ΔE = +18.8 ± 0.4 kcal/mol
2. CC=C(C)C.OCCO; activation energy 71.0 ± 0.4 kcal/mol, ΔE = +15.7 ± 0.4 kcal/mol
3. C=CO.CC(C)C(C)O; activation energy 75.4 ± 0.4 kcal/mol, ΔE = +12.9 ± 0.4 kcal/mol
4. C=COC(C)C(C)C.O; activation energy 76.5 ± 0.4 kcal/mol, ΔE = +9.1 ± 0.4 kcal/mol
5. C=O.COC(C)C(C)C; activation energy 104.4 ± 0.4 kcal/mol, ΔE = +22.5 ± 0.4 kcal/mol
6. CC(=O)C(C)C.CCO; activation energy 109.9 ± 0.4 kcal/mol, ΔE = +0.3 ± 0.4 kcal/mol
From C=C[C@H](C)[C@@]1(CC)CO1
1. C/C=C\CCC(=O)CC; activation energy 55.7 ± 0.5 kcal/mol, ΔE = -25.9 ± 0.4 kcal/mol
2. C=C[C@H](C)[C@@H](C=O)CC; activation energy 59.8 ± 2.0 kcal/mol, ΔE = -17.6 ± 0.4 kcal/mol
3. C=CC(C)/C(=C\C)CO; activation energy 60.0 ± 0.4 kcal/mol, ΔE = -6.9 ± 0.4 kcal/mol
4. C=C/C(C)=C(\CC)CO; activation energy 60.2 ± 0.4 kcal/mol, ΔE = -10.5 ± 0.4 kcal/mol
5. C=CC(C)/C(=C/C)CO; activation energy 61.6 ± 0.4 kcal/mol, ΔE = -7.2 ± 0.4 kcal/mol
6. C/C=C/C.C/C=C1/CO1; activation energy 70.4 ± 0.4 kcal/mol, ΔE = +31.3 ± 0.4 kcal/mol
7. C[C@H]1[C@H](C)CC[C@@]12CO2; activation energy 93.3 ± 0.4 kcal/mol, ΔE = -17.4 ± 0.4 kcal/mol
From CSC1=C(C)ONC1
1. C/[S+]=C1\C[N-]OC1C; activation energy 78.9 ± 0.6 kcal/mol, ΔE = +48.3 ± 2.1 kcal/mol
From C=C1C=CC/C1=C/CC
1. C/C=C/C1=C(C)C=CC1; activation energy 34.7 ± 0.4 kcal/mol, ΔE = -7.1 ± 0.4 kcal/mol
2. C/C=C\C1=C(C)C=CC1; activation energy 36.1 ± 0.4 kcal/mol, ΔE = -4.5 ± 0.4 kcal/mol
3. CC1=C(C2CC2)CC=C1; activation energy 55.7 ± 2.0 kcal/mol, ΔE = +5.8 ± 0.4 kcal/mol
4. CC/C=C1/C=CC=C1C; activation energy 78.6 ± 0.4 kcal/mol, ΔE = -4.6 ± 0.4 kcal/mol
From C/C(=C/O)CCN
1. C=C(C)CO.C=N; activation energy 60.4 ± 0.5 kcal/mol, ΔE = +29.8 ± 0.5 kcal/mol
2. C=C(C)C=O.CN; activation energy 65.3 ± 2.1 kcal/mol, ΔE = +17.1 ± 0.5 kcal/mol
3. C=C/C(C)=C\O.N; activation energy 71.0 ± 0.5 kcal/mol, ΔE = +14.9 ± 0.5 kcal/mol
4. CC(C=O)CCN; activation energy 71.6 ± 0.5 kcal/mol, ΔE = -3.5 ± 0.5 kcal/mol
5. C[C@H]1CCN[C@H]1O; activation energy 82.7 ± 0.5 kcal/mol, ΔE = -9.9 ± 0.5 kcal/mol
6. CC1(CO)CCN1; activation energy 84.1 ± 0.5 kcal/mol, ΔE = +10.4 ± 0.5 kcal/mol
7. CC(=C=O)CCN.[H][H]; activation energy 95.2 ± 0.5 kcal/mol, ΔE = +32.8 ± 0.5 kcal/mol
From CCCN(C=N)C=O
1. C#N.CCC/N=C/O; activation energy 39.2 ± 0.6 kcal/mol, ΔE = +23.7 ± 0.6 kcal/mol
2. C=CC.N/C=N\C=O; activation energy 64.9 ± 0.6 kcal/mol, ΔE = +21.3 ± 0.6 kcal/mol
3. C=CC.N=C/N=C\O; activation energy 77.9 ± 0.6 kcal/mol, ΔE = +28.4 ± 0.6 kcal/mol
4. C=CC.N=CNC=O; activation energy 87.3 ± 0.6 kcal/mol, ΔE = +19.7 ± 0.6 kcal/mol
5. C=O.CC/C=N\C=N; activation energy 89.5 ± 0.6 kcal/mol, ΔE = +43.8 ± 0.6 kcal/mol
From C[C@H]1CN[C@@H](NO)O1
1. CC(O)CN/C=N\O; activation energy 51.7 ± 0.6 kcal/mol, ΔE = -1.0 ± 0.6 kcal/mol
2. C[C@H]1C[NH2+][C@@H]([N-]O)O1; activation energy 56.1 ± 0.6 kcal/mol, ΔE = +50.0 ± 0.6 kcal/mol
3. CC(O)C/N=C\NO; activation energy 57.0 ± 0.6 kcal/mol, ΔE = +6.6 ± 0.6 kcal/mol
4. CC1CNC(=N)O1.O; activation energy 69.6 ± 0.6 kcal/mol, ΔE = -40.6 ± 0.6 kcal/mol
5. C=CCNC(O)NO; activation energy 70.7 ± 0.6 kcal/mol, ΔE = +14.1 ± 0.6 kcal/mol
6. C/C=C/NC(O)NO; activation energy 86.2 ± 0.6 kcal/mol, ΔE = +7.1 ± 0.6 kcal/mol
From S=C(Br)c1c[nH]cn1
1. S=C=C1N=CNC1Br; activation energy 38.3 ± 0.6 kcal/mol, ΔE = +26.2 ± 0.6 kcal/mol
2. S=C(Br)C1=NC=NC1; activation energy 54.4 ± 0.6 kcal/mol, ΔE = +19.7 ± 0.6 kcal/mol
3. S=C(Br)C1=NCN=C1; activation energy 54.8 ± 0.6 kcal/mol, ΔE = +20.2 ± 0.6 kcal/mol
From CN(C)C#CS.CN(N)CCO
1. CN(C)/C=C(\S)OCCN(C)N; activation energy 46.1 ± 0.8 kcal/mol, ΔE = -25.1 ± 0.8 kcal/mol
2. CN(C)[C]C(S)OCCN(C)N; activation energy 49.8 ± 0.8 kcal/mol, ΔE = +4.7 ± 0.8 kcal/mol